[1,3] hydrogen shift, calculated (gas phase, electronic energies; closed-shell steps only; machine-learned potential)

barrier, reaction energy in kJ/mol
- CSc1ccc(S(C)=O)[nH]1 → [CH2-][S+](O)c1ccc(SC)[nH]1: 221 ± 3, 113 ± 3
- C=C([O-])C#CC → [CH-]=C(O)C#CC: 246 ± 1, 156 ± 1
- COC(=O)c1ccc(O)[nH]1 → CO/C([O-])=C1\C=CC(=O)[NH2+]1: 274 ± 3, 104 ± 3
- [S-]CC(Cl)Br → SC[C-](Cl)Br: 159 ± 2, 125 ± 2
- C=CC(C)(C)NC=N → C=CC(C)(C)/N=C/N: 193 ± 2, -4 ± 2
- CN([O-])C=[N+](C)C → CN(C)[C]N(C)O: 199 ± 2, 93 ± 2